Addition: 6 computed examples (electronic energies, gas phase; relative to separate molecules; closed-shell steps only; ±0.8 kcal/mol)

barrier, reaction energy in kcal/mol
- C#CC1CC1.N/C=C/NO → NC(/C=N\O)/C=C/C1CC1: 27.9, -47.8
- CCC#CF.O=CCC[SiH3] → CC=C=C(F)OCCC[SiH3]: 34.0, -22.9
- C=C=CCC=C.CN1N/C1=N/F → C=CC/C=C/CN(F)C1=NN1C: 35.7, -23.8
- CC(S)OC=N.N/C=C/C(=O)O → CC(OC=N)SC(O)(O)/C=C/N: 38.0, 11.8
- C/C(F)=C/CO.ClC1N=N1 → C[C@H](F)[C@@H](CO)N1N=C1Cl: 42.3, -3.5
- C=C/C=C/SN.CC1(F)CN1O → C=C[C@H](CSN)ON1C[C@@]1(C)F: 56.3, -7.8